Easiest calculated reactions found for N#CCCN, by partner (gas phase, electronic energies; relative to separate molecules; closed-shell steps only; from a machine-learned potential, ±0.02 eV)

hydrogen bromide: N=C(Br)CCN, barrier 1.37 eV, ΔE -0.25 eV
N,N-dimethylvinylamine: CC(N=C=CCN)N(C)C, barrier 1.48 eV, ΔE 0.34 eV
furan: NCCC1=N[C@H]2C=C[C@@H]1O2, barrier 1.49 eV, ΔE 0.67 eV
hydrogen chloride: N=C(Cl)CCN, barrier 1.61 eV, ΔE -0.08 eV
hydroxylamine: N=C(CCN)ON, barrier 2.18 eV, ΔE -0.46 eV